Computed reactions and their energies (gas phase, electronic energies; reactants and products apart; closed-shell steps only; machine-learned potential, ±0.7 kcal/mol)

From C=C(C)[C@H](C(C)C)[C@H](O)CS

| product | reaction energy (kcal/mol) | kind |
|---|---|---|
| C=C(C)CC(C)C.O=CCS | 12.7 |  |

* * *

From CC1=C(F)N(C)N1

| product | reaction energy (kcal/mol) | kind |
|---|---|---|
| C/N=C(\F)C(C)=N | -49.7 | ring opening |
| C/N=C(/F)C(C)=N | -44.4 | ring opening |
| CC1N=[N+](C)[C-]1F | 16.7 | [1,2] hydrogen shift |

* * *

From BC/C=C(/C)F.C=C1ON(C)/C1=C\C

| product | reaction energy (kcal/mol) | kind |
|---|---|---|
| BC[C@H](C(=C)F)[C@@]1(CC)C(=C)ON1C | -23.9 | addition |

* * *

From C/N=C(/C(=N)S)[B-]12C[PH]1=[NH+]2

| product | reaction energy (kcal/mol) | kind |
|---|---|---|
| C/[NH+]=C(/C(=N)[S-])[B-]12C[PH]1=[NH+]2 | 2.2 | [1,4] hydrogen shift |

* * *

From OC[C@]1(Br)[C@@H]2NC[C@@]21O

| product | reaction energy (kcal/mol) | kind |
|---|---|---|
| OCC1=C(O)CNC1Br | -48.1 |  |
| O/C=C(\Br)C1(O)[CH-][NH2+]C1 | 30.2 |  |
| O=C1CN[C@H]1[C@@H](Br)CO | -29.7 |  |
| CN[C@@H]1C(=O)[C@]1(Br)CO | -3.2 |  |

* * *

From C=C/C(Br)=C(/C#N)C(O)CC

| product | reaction energy (kcal/mol) | kind |
|---|---|---|
| C/C=C(Br)\C(C#N)=C(/O)CC | -10.4 | [1,5] hydrogen shift |
| CC[C@H]1O[C@@H](C)C(Br)=C1C#N | -11.9 |  |
| CCC1OCCC(Br)=C1C#N | -12.8 |  |
| C=C=C(Br)/C(C#N)=C\CC.O | 27.4 | loss of water |